Isomers by computed energy, kcal/mol (gas phase, electronic energies; best shapes found; ±0.6 kcal/mol)

isomer,energy
NC1C=CC/C1=N\CO,0.0
CO/N=C1\CC=CC1N,29.6
CONC1=C(N)C=CC1,38.0
CO/N=C1\CC=[C-]C1[NH3+],99.9

isomer,energy
C/N=C1\SC(=O)OC1C,0.0
C=C/C(=N/C)SC(=O)O,16.0
C=CC1(N=C)SC1(O)O,44.2

isomer,energy
O=COC1CCCC1,0.0
O[C@@H]1O[C@@H]2CC[C@H]1C2,9.3
O=C[C@H]1CC[C@@H](O)C1,10.1
OC(O)C1C=CCC1,11.6
OC(O)C1CC=CC1,13.0
OC[C@]12CC[C@H](C1)O2,35.4

isomer,energy
C[C@@H]1CCC[C@@H](C=N)C1,0.0
CC1CCC/C(=C/N)C1,0.3
C=C(C=N)CCCCC,17.6
C=CC/C(=C\N)CCC,22.7
C=CCCC/C(C)=C/N,23.3
C=C(CN)CC/C=C/C,26.3